Substituent effects on [R]COP(=O)(OC)OC, computed (gas phase, no zero-point energy; closed-shell steps only; lowest routes found; from a machine-learned potential, ±0.03 eV)

R = phenoxy: COP(=O)(OC)OCOc1ccccc1 → COP1(O)(OC)OC1Oc1ccccc1

barrier, reaction energy (eV)
dihydroxyboryl: 2.62, 2.03
4-pyridyl: 2.65, 1.90
trimethylsilyl: 2.74, 1.93
chloromethyl: 2.75, 2.02
cyanomethyl: 2.93, 2.08
aminomethyl: 2.97, 2.05
methyl: 3.02, 2.06
cyclopropyl: 3.07, 2.07
methoxy: 3.07, 2.05
phenoxy: 3.12, 2.10